Calculated barriers (gas phase, electronic energies; machine-learned potential)

reaction, barrier (kcal/mol)
N=C(O)C1=NCC1>>C=NC(=C)C(=N)O  36.5 ± 0.5
N=C(O)C1=NCC1>>NC(=O)C1=NCC1  37.6 ± 0.5
N=C(O)C1=NCC1>>C=C.N#CC(=N)O  57.3 ± 2.1
N=C(O)C1=NCC1>>N#CC1=NCC1.O  68.8 ± 0.5
N=C(O)C1=NCC1>>N/C(O)=C1/CC=N1  93.8 ± 0.5